Computed reactions and their energies (gas phase, no zero-point energy; reactants and products apart; ±0.7 kcal/mol)

# C1=CCC=C1.CN(C)C1=CC(=O)NC1=O
- CN(C)C1(C2C=CC=C2)CC(=O)NC1=O: reaction energy -15.4 kcal/mol
- CN(C)C1=CC(=O)N=C1OC1C=CCC1: reaction energy 8.7 kcal/mol

# C1=CCC=C1.N=C=NCBr
- BrC/N=C1/N[C@@H]2C=C[C@H]1C2: reaction energy -20.5 kcal/mol
- N#CN(CBr)C1CC=CC1: reaction energy -21.5 kcal/mol
- N=C(NCBr)C1C=CC=C1: reaction energy -27.0 kcal/mol
- BrC1C=CCC1.C=NC#N: reaction energy -2.0 kcal/mol
- N=C(/N=C\Br)C1C=CCC1: reaction energy -20.5 kcal/mol